[R]C(C(=O)O)C(=O)O (loss of water): calculated barriers against R (gas phase, electronic energies; products apart; closed-shell steps only; lowest routes found; machine-learned potential, ±0.5 kcal/mol)

R = methylthio: CSC(C(=O)O)C(=O)O → CSC(=C=O)C(=O)O.O

| R | barrier relative to R = H (kcal/mol) | reaction energy (kcal/mol) |
|---|---|---|
| methylthio | -8 | 26 |
| methyl | -5 | 30 |
| carboxymethyl | -4 | 30 |
| fluoromethyl | -2 | 30 |
| H | 0 | 30 |
| isopropenyl | 1 | 27 |
| allyl | 2 | 30 |
| 2-oxopropyl | 2 | 31 |
| 2-hydroxyethyl | 3 | 29 |
(R = H: 73 kcal/mol)